Computed reactions, easiest found (electronic energies, gas phase; relative to separate molecules; products apart, ions in contact; machine-learned potential)

product, barrier, reaction energy (kcal/mol)

CC1=NCC(F)ON1
C=NC(C)=N.O=CF	29.8 ± 0.6	-14.1 ± 0.6
C=C1NCC(F)ON1	67.0 ± 0.6	14.8 ± 0.6
CNC1=NCC(F)O1	86.9 ± 0.6	-39.1 ± 0.6
CCC(=O)C(=C=C(C)O)NO
CCC1(O)C(NO)=C1C(C)=O	38.5 ± 0.8	16.5 ± 0.8
C=C=C=C(NO)C(=O)CC.O	79.7 ± 0.8	23.1 ± 0.8
C=C(O)C#CNO.CCC=O	85.9 ± 0.8	40.2 ± 0.8
C=C/C=C/NC.NC(CBr)N=O
C/C=C/C=[NH+]\C.N/C(CBr)=N\[O-]	22.1 ± 0.8	-0.2 ± 0.8
FSC12COCN1CN2
C=N.FSC1=NCOC1	47.1 ± 0.6	7.0 ± 0.7
FC12COCN(CN1)S2	51.0 ± 0.6	-24.6 ± 0.6
NCN1COC=C1SF	73.9 ± 0.6	-9.3 ± 0.6
S=C=C1NN2CC12
[S+]#CC1=CC[N-]N1	10.5 ± 0.5	-7.2 ± 2.1
CCCC(C)(O)SC=N
CCCC(C)=O.NC=S	14.6 ± 0.6	2.7 ± 0.6
C=C(O)CCC.NC=S	46.3 ± 0.6	14.1 ± 0.6
C=C(O)CCC.N=CS	60.6 ± 0.7	25.2 ± 0.6
C=C(CCC)SC=N.O	77.1 ± 0.6	18.6 ± 0.6
CCO/C(S)=C(/C)C#N
CC[OH+]/C([S-])=C(/C)C#N	34.3 ± 0.6	28.3 ± 0.6
CCN=C=C(C)C(=O)S	60.0 ± 2.1	-0.2 ± 0.6
CC(=O)N(C)C(C)CN
C[C@@H]1CN[C@@](C)(O)N1C	48.1 ± 0.7	7.0 ± 0.6
C/C=C\N.C/N=C(\C)O	63.2 ± 0.6	27.8 ± 0.6
C=C(C)N(C)C(C)=O.N	71.3 ± 0.6	14.2 ± 0.6
C/N=C(\C)CN.CC=O	83.6 ± 0.6	33.7 ± 0.6
C=CCN.CNC(C)=O	85.8 ± 0.6	21.0 ± 0.6
C=N.CCN(C)C(C)=O	106.0 ± 0.7	23.9 ± 0.6
C/N=C(/C)CN.C[C]O	107.8 ± 0.6	87.6 ± 0.6
C=CN(C)C(C)=O.CN	115.4 ± 0.6	22.7 ± 0.6